COc1ccc(C=O)cc1 with 7 partners: lowest calculated barriers found (gas phase, no zero-point energy; relative to separate molecules; machine-learned potential, ±0.8 kcal/mol)

| partner | products | barrier (kcal/mol) | reaction energy (kcal/mol) |
|---|---|---|---|
| formic acid | COc1ccc(C(O)OC=O)cc1 | 10 | -7 |
| isoprene | C=C(C)[C@@H]1C[C@@H]2C=C(C=O)[C@H]1C=C2OC | 38 | 2 |
| ethanol | CCOC(O)c1ccc(OC)cc1 | 35 | -8 |
| silane | COC1=CC/C(=C\O[SiH3])C=C1 | 37 | -11 |
| imidazole | CO[C@]12C=C[C@](C=O)(C=C1)[C@@H]1NC=N[C@@H]12 | 43 | 26 |
| hydrogen cyanide | COC1=CC(C#N)/C(=C\O)C=C1 | 42 | 11 |
| hydrogen bromide | COc1ccc(C(O)Br)cc1 | 11 | -8 |